[1,4] hydrogen shift: 12 computed examples (gas phase, electronic energies; closed-shell steps only; machine-learned potential)

(barrier, reaction energy; kJ/mol)
- CCC(C)(/N=C/[SiH3])C(=O)S → CCC(C)(/[NH+]=C/[SiH3])C(=O)[S-]: 44 ± 3, 39 ± 3
- COCC(NO)=C1CCC1 → COC/C(=[NH+]/[O-])C1CCC1: 133 ± 3, -20 ± 3
- C=C(NC)SN → CNC(C)=S=N: 165 ± 2, 76 ± 2
- C=C(CC(=O)CPS)C(C)=N → C=C(/C=C(/[O-])CPS)C(C)=[NH2+]: 167 ± 3, 148 ± 3
- N=C=C=NCCl → N=C[C]/N=C\Cl: 172 ± 2, 19 ± 2
- N/N=C1\CC(Cl)S1 → [NH3+][N-]C1=CC(Cl)S1: 203 ± 2, 159 ± 2
- N=C=C1NCN=C1CN → [NH-]/C=C1\NCN=C1C=[NH2+]: 203 ± 3, 18 ± 9
- CSC1=C(C)N(S)CCC1 → CSC1CCC[N+]([S-])=C1C: 224 ± 3, -17 ± 3
- NC/C(CC(F)=S)=N\N → N/C=C(\CC(F)[S-])N=[NH2+]: 226 ± 9, 165 ± 9
- C=C1N[SiH2][SiH2]C(=O)C1O → CC1=[NH+][SiH-][SiH2]C(=O)C1O: 238 ± 3, 70 ± 3
- CCC#CSC(C)OC → CC/C=[C-]/[S+]=C(\C)OC: 249 ± 3, 148 ± 3
- C[SiH2]C1(C)C=NCC1 → C[SiH-]C1(C)C=[NH+]CC1: 264 ± 2, 143 ± 2